[1,3] hydrogen shift: 10 computed examples (gas phase, no zero-point energy; closed-shell steps only; ±0.03 eV)

reaction energy, barrier in eV
CSCOC(=O)CC(F)F | CSCO/C(O)=C\C(F)F | +1.14 | 3.29
COC(=C=O)C(=N)CCP | COC(=C=O)/C(N)=C/CP | +0.13 | 2.86
CC#CCC(=O)OCC(C)C | CC#C/C=C(/O)OCC(C)C | +0.95 | 3.00
CC(=O)OCC(=O)OCCCO | C=C(O)OCC(=O)OCCCO | +1.26 | 3.29
CC(=O)COC(=O)CB(O)O | CC(=O)CO/C(O)=C/B(O)O | +1.07 | 3.21
NC(=O)COC(=O)CBr | NC(=O)CO/C(O)=C/Br | +1.05 | 3.39
C=C(N)C(O)N=O | C=C(N)/C(O)=N\O | -0.85 | 2.85
C/N=N/C1(S)CCC=C1[SiH3] | C=NNC1(S)CCC=C1[SiH3] | +0.11 | 3.00
CCN(CC)C(C)S | CC[NH+](CC)C(C)[S-] | +0.74 | 1.19
CC(=O)c1ccc([Si](C)(C)C)o1 | C=C(O)c1ccc([Si](C)(C)C)o1 | +0.52 | 2.97